Computed barriers for different R in [R]C=CN(C)C with hydrogen sulfide (addition) (electronic energies, gas phase; relative to separate molecules; closed-shell steps only; lowest routes found)

R = tert-butyl: CN(C)/C=C/C(C)(C)C.S → CN(C)CC(S)C(C)(C)C

barrier, reaction energy (kJ/mol)
R = amino, 142 ± 2, -79 ± 2
R = tert-butyl, 208 ± 3, -66 ± 3
R = 4-(trifluoromethyl)phenyl, 216 ± 5, -39 ± 5
R = 4-methoxyphenyl, 217 ± 9, -54 ± 4
R = trifluoromethoxy, 228 ± 3, -75 ± 3
R = methyl, 230 ± 2, -73 ± 2
R = fluoromethyl, 232 ± 3, -65 ± 2
R = silyl, 243 ± 2, -49 ± 2
R = propynyl, 248 ± 9, -48 ± 3